Computed activation energies (electronic energies, gas phase; relative to separate molecules; from a machine-learned potential)

N[N:3](C(O)=[O:4])[C:2](=O)[OH:1] → N[N:3]=C(O)[OH:4].O=[C:2]=[O:1] (loss of carbon dioxide): broken O1–H5, C2–N3; formed O4–H5; barrier 16.7 ± 0.6 kcal/mol

N[N:1](C(=O)O)[C:2](=O)[OH:3] → N[NH:1]C(=O)O.O=[C:2]=[O:3] (loss of carbon dioxide): broken N1–C2, O3–H4; formed N1–H4; barrier 52.0 ± 0.6 kcal/mol

N[N:2](C(O)=[O:3])[C:1](=O)O → N/[N:2]=C(\O)[O:3][C:1](=O)O ([1,3] shift of a group): broken C1–N2; formed C1–O3; barrier 54.1 ± 0.6 kcal/mol

O=C(O)N([C:1](O)=[O:2])[NH2:3] → O=C(O)N1[C:1](O)([OH:2])[NH:3]1 (rearrangement): broken N3–H4; formed C1–N3, O2–H4; barrier 77.1 ± 0.6 kcal/mol

O=C(O)[N:2](C(O)=[O:1])[NH2:3] → O=C(O)/[N:2]=C(\O)[O:1][NH2:3] ([1,3] shift of a group): broken N2–N3; formed O1–N3; barrier 92.8 ± 0.6 kcal/mol

* * *

C=C(C#[N:3])CO.CC(=O)[N:1]1C=[N:2]1 → C=C(C#[N+:3]/[N:2]=C\[N:1]=C(\C)[O-])CO (two become one): broken N1–N2; formed N2–N3; barrier 22.6 ± 0.8 kcal/mol

* * *

C[C@H](N)[C@H](CCl)[C@@H:1]([CH3:2])[Br:3] → C[C@H](N)[C@H](CCl)[CH:1]=[CH2:2].[BrH:3] (loss of hydrogen bromide): broken C1–Br3, C2–H4; formed Br3–H4; barrier 52.3 ± 0.6 kcal/mol

C[C@@H](Br)[C@H:1]([C@H](C)N)[CH2:2][Cl:3] → C[C@@H](Br)[C:1]([C@H](C)N)=[CH2:2].[ClH:3] (loss of hydrogen chloride): broken C1–H4, C2–Cl3; formed Cl3–H4; barrier 60.8 ± 0.6 kcal/mol

C[C@@H](Br)[C@@H](CCl)[C@H:2]([CH3:1])[NH2:3] → C[C@@H](Br)[C@@H](CCl)[CH:2]=[CH2:1].[NH3:3] (loss of ammonia): broken C1–H4, C2–N3; formed N3–H4; barrier 75.4 ± 0.6 kcal/mol

C[C@H](Br)[C@H:3](CCl)[C@@H:1](C)[NH2:2] → CC(Br)[CH2:3]CCl.C[CH:1]=[NH:2] (fragmentation): broken C1–C3, N2–H4; formed C3–H4; barrier 99.6 ± 0.6 kcal/mol

* * *

C#CC[N:3](C1CCC1)[C:2](=O)[OH:1] → C#CC[NH:3]C1CCC1.O=[C:2]=[O:1] (loss of carbon dioxide): broken O1–H4, C2–N3; formed N3–H4; barrier 41.3 ± 0.8 kcal/mol

C#CCN(C(=O)O)[CH:1]1[CH2:2][CH2:3][CH2:4]1 → C#CCN(C(=O)O)[CH:1]=[CH2:4].[CH2:2]=[CH2:3] (retro-[2+2] cycloaddition): broken C1–C2, C3–C4; barrier 69.8 ± 2.1 kcal/mol

C#CC[N:1](C(=O)O)[CH:2]1CC[CH2:3]1 → C#CC[NH:1]C(=O)O.C1C[CH:3]=[CH:2]1 (fragmentation): broken N1–C2, C3–H4; formed N1–H4; barrier 84.8 ± 0.8 kcal/mol